Isomers, calculated energies in kcal/mol (electronic energies, gas phase; best shapes found; ±0.7 kcal/mol)

C=C/C(=C\CN)OC(C)=O < CC1(O)OC=C/C1=C/CN < CC(=O)OCC=C=CCN < C=C1OCC=CC(CN)O1
0, 1, 12, 19

---

COC=C=CCS(C)(=O)=O < C=S1(=O)CC=CC(OC)O1 < COC=C=CC=S(C)(=O)O < C=S(=O)(O)CC=C=COC < C#CC(OC)OS(=C)(C)=O
0, 20, 43, 46, 57